Lowest calculated barriers found (gas phase, electronic energies; reactants and products apart; machine-learned potential)

reaction, barrier, reaction energy (eV)
CBC.CC#CCOC>>COC/C=C(\C)B(C)C,0.11 ± 0.03,-1.96 ± 0.03
CBC.CC#CCOC>>C.CBCOCC#CC,1.67 ± 0.03,-0.09 ± 0.03
CBC.CC#CCOC>>CBC(COC)=C(C)C,2.00 ± 0.03,-1.61 ± 0.03
CBC.CC#CCOC>>C=C=CC.C=[O+][BH-](C)C,2.06 ± 0.03,0.06 ± 0.03
CBC.CC#CCOC>>CC=C1C[O+]([BH-](C)C)C1,3.00 ± 0.09,-1.07 ± 0.03